Computed barriers and reaction energies (gas phase, electronic energies; relative to the pair in contact; products in contact; ±0.7 kcal/mol)

C1[S:1][CH2:2]1.[BH4-:3] → C([S-:1])[CH3:2].[BH3:3] (exchange): broken S1–C2, B3–H4; formed C2–H4; barrier 13 kcal/mol, ΔE = -3 kcal/mol

[BH4-:4].[CH2:1]1[S:2][CH2:3]1 → [CH2:1]=[CH2:3].[SH:2][BH3-:4] (exchange): broken C1–S2, S2–C3, B4–H5; formed S2–B4, S2–H5; barrier 30 kcal/mol, ΔE = -19 kcal/mol

---

[OH-:4].c1ccc([CH2:3][CH:2]2C[S:1]2)cc1 → [OH2:4].c1ccc(/[CH:3]=[CH:2]/C[S-:1])cc1 (exchange): broken S1–C2, C3–H5; formed H5–O4; barrier 6 kcal/mol, ΔE = -24 kcal/mol

[OH-:3].c1ccc(CC2[CH2:1][S:2]2)cc1 → c1ccc(CC([CH2:1][OH:3])[S-:2])cc1 (two become one): broken C1–S2; formed C1–O3; barrier 7 kcal/mol, ΔE = -36 kcal/mol

[OH-:2].c1ccc(CC2S[CH2:1]2)cc1 → [OH2:2].c1ccc(CC2S[CH-:1]2)cc1 (hydrogen transfer between molecules): broken C1–H3; formed H3–O2; barrier 10 kcal/mol, ΔE = 6 kcal/mol

[OH-:2].c1cc[cH:1]c(CC2CS2)c1 → [OH2:2].c1cc[c-:1]c(CC2CS2)c1 (hydrogen transfer between molecules): broken C1–H3; formed H3–O2; barrier 11 kcal/mol, ΔE = 10 kcal/mol

[OH-:2].c1cc(CC2CS2)c[cH:1]c1 → [OH2:2].c1cc(CC2CS2)c[c-:1]c1 (hydrogen transfer between molecules): broken C1–H3; formed H3–O2; barrier 16 kcal/mol, ΔE = 15 kcal/mol

[OH-:4].c1ccc(C[CH:3]2[CH2:1][S:2]2)cc1 → [S-:2][OH:4].c1ccc(C[CH:3]=[CH2:1])cc1 (exchange): broken C1–S2, S2–C3; formed S2–O4; barrier 18 kcal/mol, ΔE = 3 kcal/mol

---

N#[C-:2].O[B:1](O)C1CS1 → N#[C:2][B-:1](O)(O)C1CS1 (addition): formed B1–C2; barrier 12 kcal/mol, ΔE = -3 kcal/mol

N#[C-:3].OB(O)C1[CH2:1][S:2]1 → N#[C:3][CH2:1]C(B(O)O)[S-:2] (two become one): broken C1–S2; formed C1–C3; barrier 17 kcal/mol, ΔE = -19 kcal/mol

N#[C-:3].OB(O)[CH:2]1C[S:1]1 → N#[C:3][CH:2](C[S-:1])B(O)O (two become one): broken S1–C2; formed C2–C3; barrier 17 kcal/mol, ΔE = -22 kcal/mol

N#[C-:4].OB(O)[CH:3]1[CH2:1][S:2]1 → N#[C:4][S-:2].OB(O)[CH:3]=[CH2:1] (exchange): broken C1–S2, S2–C3; formed S2–C4; barrier 34 kcal/mol, ΔE = -22 kcal/mol